Calculated reaction energies (gas phase, no zero-point energy; reactants and products apart; closed-shell steps only)

{
  "reactant": "COC(O)O[SiH2]C",
  "reactions_kcal_mol": [
    {
      "product": "COC=O.C[SiH2]O",
      "reaction_energy": -0.8,
      "error": 0.5
    },
    {
      "product": "CO.C[SiH2]OC=O",
      "reaction_energy": 4.1,
      "error": 0.5,
      "type": "loss of methanol"
    },
    {
      "product": "COC(=O)O.C[SiH3]",
      "reaction_energy": 22.5,
      "error": 0.5
    },
    {
      "product": "CO[SiH2]C.O=CO",
      "reaction_energy": 2.5,
      "error": 0.5,
      "type": "loss of formic acid"
    },
    {
      "product": "C[Si@H]1CO[C@H](O)O1.[H][H]",
      "reaction_energy": 15.5,
      "error": 0.5,
      "type": "loss of hydrogen"
    }
  ]
}

{
  "reactant": "N#CC(N)=C=S.S=C1ON2NN12",
  "reactions_kcal_mol": [
    {
      "product": "N#CC(=C=S)NC1(S)ON2NN21",
      "reaction_energy": -13.0,
      "error": 0.8,
      "type": "addition"
    }
  ]
}

{
  "reactant": "OC/C(F)=C1/COCS1",
  "reactions_kcal_mol": [
    {
      "product": "C=C(SC=O)C(F)CO",
      "reaction_energy": -7.6,
      "error": 0.7
    },
    {
      "product": "COCC(=S)/C(F)=C/O",
      "reaction_energy": 11.0,
      "error": 0.6
    },
    {
      "product": "C=O.F.[C-]1=C2COC[S+]12",
      "reaction_energy": 92.1,
      "error": 0.6
    }
  ]
}

{
  "reactant": "FC1(F)[C@H]2C[C@H]21.O=C(Br)C#CF",
  "reactions_kcal_mol": [
    {
      "product": "O=C=C(Br)[C@H](F)[C@@]12C[C@@H]1C2(F)F",
      "reaction_energy": -46.4,
      "error": 0.8
    },
    {
      "product": "OC(Br)=C=C(F)C1[C@H]2[C@H]1C2(F)F",
      "reaction_energy": -24.1,
      "error": 0.8,
      "type": "addition"
    }
  ]
}

{
  "reactant": "FC(F)(F)c1ccc([C@@H]2C=C[C@H](C(F)(F)F)C=C2)cc1",
  "reactions_kcal_mol": [
    {
      "product": "FC(F)(F)c1ccc(C2=C[C@H]3[C@@H](C2)[C@H]3C(F)(F)F)cc1",
      "reaction_energy": 10.9,
      "error": 1.4
    }
  ]
}

{
  "reactant": "C#C/N=C/S.CN(C=O)C=O",
  "reactions_kcal_mol": [
    {
      "product": "C#CN(C=S)C(O)N(C)C=O",
      "reaction_energy": -10.8,
      "error": 0.8,
      "type": "addition"
    },
    {
      "product": "CN(C=O)[C@H]1C=C=N[C@@H](S)O1",
      "reaction_energy": 11.6,
      "error": 0.8,
      "type": "[4+2] cycloaddition"
    },
    {
      "product": "C/N=C/OC(=C\\C=O)/N=C/S",
      "reaction_energy": -17.1,
      "error": 0.8
    },
    {
      "product": "CN(C=O)C(S)N=C=CC=O",
      "reaction_energy": -23.0,
      "error": 0.8
    },
    {
      "product": "CN(C=O)C(=O)C=C=NCS",
      "reaction_energy": -36.0,
      "error": 0.8,
      "type": "addition"
    }
  ]
}